Calculated reaction path (electronic energies, gas phase; from a machine-learned potential, ±0.6 kcal/mol)

C=[NH2+].O=CC1=CCC1 → C1=C2CCC2[NH2+]CO1 ([4+2] cycloaddition)

18
reactant, positions in Å
C 0.57 0.47 -1.40
C -0.69 0.36 -0.93
C -1.30 1.19 -2.04
C 0.16 1.33 -2.57
C -1.27 -0.33 0.20
O -0.63 -0.90 1.08
H 1.53 0.08 -1.08
H -1.97 0.65 -2.71
H -1.77 2.12 -1.73
H 0.34 0.90 -3.55
H 0.56 2.35 -2.55
H -2.37 -0.33 0.27
C 1.24 -1.52 2.32
N 0.89 -1.23 3.52
H 0.97 -2.48 1.91
H 1.87 -0.84 1.77
H 1.13 -0.34 3.93
H 0.30 -1.85 4.06

18
transition state, 14.9 kcal/mol above the reactant
C 0.61 0.34 -0.73
C -0.74 -0.02 -0.72
C -1.20 1.38 -1.11
C 0.31 1.79 -0.97
C -1.27 -1.19 -0.26
O -0.55 -2.08 0.38
H 1.49 -0.24 -0.95
H -1.56 1.45 -2.13
H -1.89 1.86 -0.43
H 0.79 2.21 -1.86
H 0.51 2.44 -0.12
H -2.32 -1.46 -0.36
C 0.50 -1.75 1.39
N 1.03 -0.43 1.36
H -0.01 -1.98 2.31
H 1.27 -2.49 1.18
H 2.03 -0.41 1.50
H 0.57 0.21 2.00

18
product, -12.6 kcal/mol relative to the reactant
C 0.60 0.27 -0.54
C -0.81 -0.20 -0.70
C -1.28 1.20 -1.00
C 0.02 1.68 -0.27
C -1.26 -1.33 -0.18
O -0.32 -2.15 0.46
H 1.18 0.23 -1.46
H -1.25 1.44 -2.06
H -2.23 1.51 -0.58
H 0.57 2.52 -0.69
H -0.18 1.84 0.79
H -2.27 -1.71 -0.15
C 0.47 -1.42 1.31
N 1.38 -0.49 0.51
H -0.11 -0.77 1.97
H 1.11 -2.09 1.87
H 2.09 -1.06 0.05
H 1.87 0.15 1.14

Changing bonds at start, saddle and product (Å; atoms numbered as listed): C1–N14 5.21, 2.27, 1.51; O6–C13 2.33, 1.49, 1.38